Reactions found by calculation (gas phase, no zero-point energy; products apart; closed-shell steps only; from a machine-learned potential, ±3 kJ/mol)

CC(=N)N1COC([S:3][NH:2][CH3:1])=[CH:4]1 → CC(=N)N1COC(=[S:3])[CH2:4]1.[CH2:1]=[NH:2] (fragmentation): broken C1-H5, N2-S3; formed C4-H5; activation energy 168 kJ/mol; energy change 0 kJ/mol

CNS[C:1]1=C[N:2]([C:3](C)=[NH:4])CO1 → CNS[CH:1]1C=[N:2]CO1.C[C:3]#[N:4] (fragmentation): broken N2-C3, N4-H5; formed C1-H5; activation energy 214 kJ/mol; energy change 18 kJ/mol

CNS[C:1]1=CN(C(C)=N)[CH2:2]O1 → CNS[CH:1]1[CH-][N+](C(C)=N)=[CH:2]O1 (hydrogen shift): broken C2-H3; formed C1-H3; activation energy 298 kJ/mol; energy change 154 kJ/mol

CNS[C:1]1=C[N:2]([C:3](=N)[CH3:4])CO1 → CNS[CH:1]1C=[N:2]CO1.N=[C:3]=[CH2:4] (fragmentation): broken N2-C3, C4-H5; formed C1-H5; activation energy 310 kJ/mol; energy change 135 kJ/mol

---

C=CC(/[S+]=C/[CH:1]=[N+:2]([O-])[O-:3])c1ccc(F)cc1 → C=CC(S/C=[CH:1]/[O:3][N:2]=O)c1ccc(F)cc1 ([1,2] shift of a group): broken C1-N2; formed C1-O3; activation energy 255 kJ/mol; energy change 5 kJ/mol

---

C[C:1]1([Cl:2])CCC(=O)C(=O)[NH:3]1 → C[C:1]1=[N:3]C(=O)C(=O)CC1.[ClH:2] (loss of hydrogen chloride): broken C1-Cl2, N3-H4; formed Cl2-H4; activation energy 148 kJ/mol; energy change 108 kJ/mol

CC1(Cl)CCC(=O)C(=[O:1])[NH:2]1 → CC1(Cl)CCC(=O)C([OH:1])=[N:2]1 ([1,3] hydrogen shift): broken N2-H3; formed O1-H3; activation energy 189 kJ/mol; energy change 38 kJ/mol

CC1(Cl)C[CH2:1]C(=[O:2])C(=O)N1 → CC1(Cl)C[CH:1]=C([OH:2])C(=O)N1 ([1,3] hydrogen shift): broken C1-H3; formed O2-H3; activation energy 294 kJ/mol; energy change -10 kJ/mol

O=C1NC(Cl)([CH3:1])CC[C:2]1=[O:3] → O=C1N[C@]2(Cl)CC[C@@:2]1([OH:3])[CH2:1]2 (rearrangement): broken C1-H4; formed C1-C2, O3-H4; activation energy 368 kJ/mol; energy change -2 kJ/mol

---

CC1=N[C@@H]2CO[C@@:1](C)([NH:2]2)[O:3]1 → C/C(=N/C1CO[C:1](C)=[N:2]1)[OH:3] (rearrangement): broken C1-O3, N2-H4; formed O3-H4; activation energy 101 kJ/mol; energy change -11 kJ/mol

CC1=[N:1][C@@H]2CO[C@@:2](C)([NH:3]2)[O:4]1 → CC([NH:1]C1CO[C:2](C)=[N:3]1)=[O:4] (rearrangement): broken C2-O4, N3-H5; formed N1-H5; activation energy 188 kJ/mol; energy change -50 kJ/mol

CC1=N[C@H:1]2CO[C@:2](C)([NH:3]2)[O:4]1 → CC(/N=[CH:1]\CO[C:2](C)=[NH:3])=[O:4] (rearrangement): broken C1-N3, C2-O4; activation energy 206 kJ/mol; energy change 59 kJ/mol

CC1=N[C@H]2C[O:1][C@:2]([CH3:3])(N2)O1 → CC1=NC(C[OH:1])N[C:2](=[CH2:3])O1 (rearrangement): broken O1-C2, C3-H4; formed O1-H4; activation energy 260 kJ/mol; energy change 70 kJ/mol

C[C@]12N[C@H](CO1)[N:2]=C([CH3:1])O2 → C[C@]12N[C@H](CO1)[NH:2]C(=[CH2:1])O2 ([1,3] hydrogen shift): broken C1-H3; formed N2-H3; activation energy 308 kJ/mol; energy change 82 kJ/mol

CC1=N[C@H]2CO[C@@:1]([CH3:2])(O1)[NH:3]2 → CC1=NC([NH2:3])CO[C:1](=[CH2:2])O1 (rearrangement): broken C1-N3, C2-H4; formed N3-H4; activation energy 343 kJ/mol; energy change 119 kJ/mol